[4+2] cycloaddition, calculated barrier and reaction energy (electronic energies, gas phase; relative to separate molecules)

barrier, reaction energy in kcal/mol
C=CC=C.NCc1ccccc1>>C=C[C@H]1C[C@@H]2C=C[C@H]1C=C2CN  34.9 ± 0.9  3.4 ± 0.9
C=C/C=C/OC.C=CC=O>>C=C[C@H]1CC=C[C@H](OC)O1  22.5 ± 0.4  -25.6 ± 0.4
C=C/C=C\OC.NC(=O)/C=C/C=O>>CO[C@H]1C=CC[C@H](C=O)[C@H]1C(N)=O  19.7 ± 0.9  -41.8 ± 0.9
C=C/C=C/OC.CC#CCN>>COC1C=CCC(C)=C1CN  26.1 ± 0.8  -51.8 ± 0.8
C#N.O=C/C=C/F>>FC1C=CON=C1  40.0 ± 0.5  13.8 ± 0.5
C#CC(=N)Br.C=NC(=O)O>>O=C(O)N1C=C=C(Br)NC1  24.9 ± 0.8  -15.7 ± 0.7